Calculated barriers (electronic energies, gas phase; relative to separate molecules; closed-shell steps only; from a machine-learned potential)

C=CCCC=[C:1]=[O:2].[PH3:3] → C=CCC/C=[C:1](/[OH:2])[PH2:3] (addition): broken P3–H4; formed C1–P3, O2–H4; barrier 38 ± 1 kcal/mol

C=CCC[CH:1]=[C:2]=O.[PH3:3] → C=CCC[CH:1]([CH:2]=O)[PH2:3] (addition): broken P3–H4; formed C1–P3, C2–H4; barrier 40 ± 1 kcal/mol

O=C=CCC[CH:1]=[CH2:2].[PH3:3] → O=C=CCC[CH:1]([CH3:2])[PH2:3] (addition): broken P3–H4; formed C1–P3, C2–H4; barrier 47 ± 1 kcal/mol

C=CCC[CH:1]=[C:2]=O.[PH3:3] → C=CCC[CH2:1][C:2](=O)[PH2:3] (addition): broken P3–H4; formed C1–H4, C2–P3; barrier 48 ± 1 kcal/mol

---

C[SH:3].Nc1ccc(C[CH:1]=[C:2]=O)cc1 → C[S:3][C:2](=O)[CH2:1]Cc1ccc(N)cc1 (addition): broken S3–H4; formed C1–H4, C2–S3; barrier 37 ± 1 kcal/mol

---

C/N=C1\[CH2:1]C=[N:2]1.OC1C[C:4](=[CH2:3])N1 → C/N=C1\[CH:1]=C[N:2]1[C@:4]1([CH3:3])C[C@@H](O)N1 (addition): broken C1–H5; formed N2–C4, H5–C3; barrier 33 ± 1 kcal/mol

C1=N/[C:2](=N/[CH3:1])C1.OC1C[C:4](=[CH2:3])N1 → O[C@@H]1C[C@:4]([C@@:2]2(N=[CH2:1])CC=N2)([CH3:3])N1 (addition): broken C1–H5; formed C2–C4, H5–C3; barrier 38 ± 1 kcal/mol

---

C[C:2](=O)[O:1]CC=C=O.C[NH2:3] → C[C:2](=O)[NH:3]C.O=C=CC[OH:1] (exchange): broken O1–C2, N3–H4; formed O1–H4, C2–N3; barrier 36 ± 1 kcal/mol

C[C:2](=O)[O:1]CC=C=O.N[CH3:3] → C[C:2](=O)[CH2:3]N.O=C=CC[OH:1] (exchange): broken O1–C2, C3–H4; formed O1–H4, C2–C3; barrier 78 ± 1 kcal/mol

---

C=C(OO)[OH:1].C[BH:2]CN → C=C(OO)[O:1][B:2](C)CN.[H:3][H:4] (exchange): broken O1–H3, B2–H4; formed O1–B2, H3–H4; barrier 18 ± 1 kcal/mol

---

CC(=O)CC[CH:1]=[C:2]=O.[BrH:3] → CC(=O)CC[CH2:1][C:2](=O)[Br:3] (addition): broken Br3–H4; formed C1–H4, C2–Br3; barrier 14 ± 1 kcal/mol

C[C:1](CCC=C=O)=[O:2].[BrH:3] → C[C:1](CCC=C=O)([OH:2])[Br:3] (addition): broken Br3–H4; formed C1–Br3, O2–H4; barrier 18 ± 1 kcal/mol

CC(=O)CCC=[C:1]=[O:2].[BrH:3] → CC(=O)CC/C=[C:1](/[OH:2])[Br:3] (addition): broken Br3–H4; formed C1–Br3, O2–H4; barrier 34 ± 1 kcal/mol

---

COC[C:1](C[CH:3]1O[CH2:4]1)=[C:2]=O → COC[C@:1]12C[C@H:3]1O[CH2:4][C:2]2=O (rearrangement): broken C3–C4; formed C1–C3, C2–C4; barrier 49 ± 1 kcal/mol

O=[C:1]=C(CC1CO1)[CH2:2][O:3][CH3:4] → O=[CH:1]C(CC1CO1)=[CH2:2].[O:3]=[CH2:4] (loss of formaldehyde): broken C2–O3, C4–H5; formed C1–H5; barrier 52 ± 1 kcal/mol

COCC(=C=O)C[CH:1]1[CH2:2][O:3]1 → COCC(=C=O)C[CH2:1][CH:2]=[O:3] (rearrangement): broken C1–O3, C2–H4; formed C1–H4; barrier 63 ± 2 kcal/mol

COCC(=C=O)C[CH:1]1[CH2:2][O:3]1 → COCC(=C=O)C[C:1]([CH3:2])=[O:3] (rearrangement): broken C1–H4, C2–O3; formed C2–H4; barrier 63 ± 2 kcal/mol

COC[C:1](CC1O[CH2:3]1)=[C:2]=O → COC[C@@H:1]1C[C@H]2O[C@H:3]2[C:2]1=O (rearrangement): broken C3–H4; formed C1–H4, C2–C3; barrier 69 ± 1 kcal/mol

---

C/[C:4](CN)=C(\N)[O:3][CH2:2][CH3:1] → C[CH:4](CN)C(N)=[O:3].[CH2:1]=[CH2:2] (loss of ethylene): broken C1–H5, C2–O3; formed C4–H5; barrier 38 ± 1 kcal/mol

CC[O:1]/[C:2](=C(/C)CN)[NH2:3] → CC(CN)=[C:2]=[NH:3].CC[OH:1] (loss of ethanol): broken O1–C2, N3–H4; formed O1–H4; barrier 59 ± 1 kcal/mol

CCO/C([NH2:1])=[C:2](/C)CN → CCOC(=[NH:1])[CH:2](C)CN ([1,3] hydrogen shift): broken N1–H3; formed C2–H3; barrier 60 ± 1 kcal/mol

C[CH2:1][O:2]/C(N)=[C:3](/C)CN → C[CH2:1][C:3](C)(CN)C(N)=[O:2] ([1,3] shift of a group): broken C1–O2; formed C1–C3; barrier 65 ± 1 kcal/mol

---

C1=C[CH:3]=[CH:4]C1.CC(=O)CC[CH:1]=[C:2]=O → CC(=O)CC[C@H:1]1[C:2](=O)[C@H:4]2CC=C[C@@H:3]12 ([2+2] cycloaddition): formed C1–C3, C2–C4; barrier 12 ± 1 kcal/mol

C1=[CH:3]C[CH:4]=C1.CC(=O)CC[CH:1]=[C:2]=O → CC(=O)CC[C@@H:1]1[C:2](=O)[C@@H:3]2C=C[C@H:4]1C2 ([4+2] cycloaddition): formed C1–C4, C2–C3; barrier 30 ± 1 kcal/mol

C1=C[CH:4]=C[CH2:3]1.C[C:1](CCC=C=O)=[O:2] → C[CH:1](CCC=C=O)[O:2][CH:4]1C=C[CH:3]=C1 (addition): broken C3–H5; formed C1–H5, O2–C4; barrier 52 ± 1 kcal/mol

---

CC(C)C[CH2:1][CH2:2][SH:3] → CC(C)C[CH:1]=[CH2:2].[SH2:3] (loss of hydrogen sulfide): broken C1–H4, C2–S3; formed S3–H4; barrier 74 ± 1 kcal/mol

CC(C)C[CH2:1][CH2:2][SH:3] → CC(C)C[CH3:1].[CH2:2]=[S:3] (fragmentation): broken C1–C2, S3–H4; formed C1–H4; barrier 83 ± 1 kcal/mol

CC(C)CC[CH2:1][SH:2] → CC(C)CC[CH:1]=[S:2].[H:3][H:4] (loss of hydrogen): broken C1–H3, S2–H4; formed H3–H4; barrier 84 ± 1 kcal/mol

C[CH:1](C)[CH2:2]CC[SH:3] → C[CH:1](C)[S:3]CC[CH3:2] (rearrangement): broken C1–C2, S3–H4; formed C1–S3, C2–H4; barrier 96 ± 2 kcal/mol

CC(CC[CH2:2][SH:3])[CH3:1] → CC(CC[CH3:2])[CH2:1][SH:3] (rearrangement): broken C1–H4, C2–S3; formed C1–S3, C2–H4; barrier 99 ± 2 kcal/mol

CC(C)C[CH2:1][CH2:2][SH:3] → CC(C)C[CH2:1][S:3][CH3:2] (rearrangement): broken C1–C2, S3–H4; formed C1–S3, C2–H4; barrier 101 ± 2 kcal/mol

---

CC(C)(C)[C:1](C)=[C:2]=O.[FH:3] → CC(C)(C)[CH:1](C)[C:2](=O)[F:3] (addition): broken F3–H4; formed C1–H4, C2–F3; barrier 28 ± 1 kcal/mol

CC(C)(C)[C:1]([CH3:2])=[C:3]=O.[FH:4] → CC(C)(C)[CH:1]1[CH2:2][C:3]1=O.[FH:4] (exchange): broken C2–H5, F4–H6; formed C1–H6, C2–C3, H5–F4; barrier 50 ± 1 kcal/mol

CC(C)(C)[C:1](C)=[C:2]=O.[FH:3] → CC(C)(C)[C:1](C)([CH:2]=O)[F:3] (addition): broken F3–H4; formed C1–F3, C2–H4; barrier 60 ± 1 kcal/mol

---

COC(=O)[C:1](=O)[C:2](=O)[O:3]C → COC(=O)[C:1](=O)[O:3]C.[O+]#[C-:2] (loss of carbon monoxide): broken C1–C2, C2–O3; formed C1–O3; barrier 56 ± 1 kcal/mol

COC(=O)C(=[O:1])[C:2](=O)[O:3][CH3:4] → COC(=O)C([OH:1])=[C:2]=O.[O:3]=[CH2:4] (loss of formaldehyde): broken C2–O3, C4–H5; formed O1–H5; barrier 70 ± 1 kcal/mol

CO[C:1](C(=O)C(=O)[O:3][CH3:4])=[O:2] → CO[C:1]1([O:2][CH3:4])C(=O)C(=O)[O:3]1 (rearrangement): broken O3–C4; formed C1–O3, O2–C4; barrier 82 ± 1 kcal/mol